Isomers by computed energy, kcal/mol (electronic energies, gas phase; best shapes found; ±0.7 kcal/mol)

isomer,energy
CCON(C)C(C)=O,0.0
CCON(C)CC=O,20.3
CCON(C)C1CO1,40.1

---

isomer,energy
C#C[C@H]1[C@H](N)CC[Si@]1(O)S,0.0
C=C=C[Si](O)(S)CCC=N,9.6
C#CCC(N)CC[Si](O)=S,14.6
C=C=CC(N)CC[Si](=O)S,27.8
C#CCC(N)CC[Si](=O)S,33.3
C#C[C@@H]([C@H](N)CC)[Si](=O)S,34.0
C#C[C@H]1[C@H](N)CC[Si@]1([O-])[SH2+],48.6